Isomers by computed energy, kcal/mol (gas phase, no zero-point energy; best shapes found; ±0.7 kcal/mol)

| isomer | energy |
|---|---|
| BrC1C[SiH2]S1 | 0 |
| C=C(Br)S[SiH3] | 16 |
| [SiH3]CC(=S)Br | 21 |
| [SiH3]/C=C(\S)Br | 28 |
| SC1(Br)C[SiH2]1 | 38 |

| isomer | energy |
|---|---|
| COCC1CNCC1(C)C | 0 |
| COCC(C)C(C)(C)C=N | 5 |
| C=NCC(C)(C)CCOC | 12 |
| C=NCC(COC)C(C)C | 14 |

| isomer | energy |
|---|---|
| CC(C)[C@@H]1C[C@@H](N)P2C[C@H]2S1 | 0 |
| CC(C)[C@H](C)S[C@@H]1CP1C=N | 13 |
| CC(C)[C@H](CC=N)S[C@@H]1CP1 | 15 |

| isomer | energy |
|---|---|
| Cc1ccc(OC(F)(F)F)s1 | 0 |
| C=C=C(C)C(=S)OC(F)(F)F | 36 |
| CC#CCC(=S)OC(F)(F)F | 40 |
| CC#C/C=C(/S)OC(F)(F)F | 46 |
| C=C=C1CC1(S)OC(F)(F)F | 67 |
| CC1=C=CC(OC(F)(F)F)S1 | 71 |

| isomer | energy |
|---|---|
| COC1=CCNCC1=O | 0 |
| C=NCC(=O)C(=C)OC | 21 |
| COC1=CCN2CC12O | 23 |

| isomer | energy |
|---|---|
| C=CS[Si](C)(C)C | 0 |
| CC(=S)[Si](C)(C)C | 12 |
| C=C(S)[Si](C)(C)C | 13 |